Computed reactions, easiest found (gas phase, electronic energies; products apart; closed-shell steps only; machine-learned potential)

Reactant: CC(C#N)=C1CC1
Product: C=C1CN=C=C1C
Barrier: 2.88 ± 0.09 eV
Reaction energy: +1.96 ± 0.09 eV

Reactant: CC(C#N)=C1CC1
Product: CC(=C=N)C1=CC1
Barrier: 3.25 ± 0.02 eV
Reaction energy: +1.69 ± 0.02 eV

Reactant: CC(C#N)=C1CC1
Product: C=C/C=C(\C)C#N
Barrier: 3.35 ± 0.02 eV
Reaction energy: -0.81 ± 0.02 eV

Reactant: CC(C#N)=C1CC1
Product: C=C(C#N)C1=CC1.[H][H]
Barrier: 3.65 ± 0.02 eV
Reaction energy: +2.22 ± 0.02 eV